Loss of hydrogen cyanide: 7 computed examples (gas phase, no zero-point energy; products apart; closed-shell steps only; from a machine-learned potential, ±0.6 kcal/mol)

barrier, reaction energy in kcal/mol
N#CC/C(=N\O)C(N)=O | C#N.C=C(N=O)C(N)=O | 70 | 45
C=N[C@H](N=O)[C@](C)(F)SCC | C#N.CCSC(C)(F)/C=N/O | 41 | -15
C=NNCC(O)O | C#N.NCC(O)O | 61 | -14
C=CC(Cl)C(=O)CN=C | C#N.C=CC(Cl)C(=C)O | 51 | 9
C=C(C)CC(Cl)C=N | C#N.C=C(C)CCCl | 102 | 9
C[C@H](C=N)[C@](C)(F)Br | C#N.CCC(C)(F)Br | 102 | 8
CC(C)C(F)(Cl)CC=N | C#N.CC(C)C(C)(F)Cl | 102 | 5